Calculated relative energies of isomers, kJ/mol (gas phase, no zero-point energy; best shapes found; from a machine-learned potential)

C=C(CCF)C(C)=O  0
C/C=C(\CF)C(C)=O  1 ± 2
CC1=C(CF)CCO1  8 ± 2
C=CC(CF)C(C)=O  15 ± 2
CC1(CF)CCC1=O  15 ± 2
CC(=O)C1(CF)CC1  21 ± 2
C=C/C(CF)=C(/C)O  44 ± 2
C=C(O)C1(CF)CC1  77 ± 2

C/P=C(\Br)CC(C)C  0
CPC1(Br)CC1(C)C  36 ± 2
C[PH](Br)=C1CC1(C)C  92 ± 2

C[C@H]1[C@H](C)C(O)=C(N)[C@@H]1O  0
CCC(C)/C(O)=C(/N)C=O  1 ± 3
C[C@@H]1[C@@H](C)OC=C(N)[C@@H]1O  30 ± 3
CC[C@@H]1COC=C(N)[C@@H]1O  44 ± 3
C/C=C(O)\C(N)=C/OCC  126 ± 3

CC(Br)C(F)(F)F  0
CC(F)(Br)C(F)F  54 ± 2
CC(F)C(F)(F)Br  56 ± 2
FCCC(F)(F)Br  61 ± 2

CC/C=C/C#CC=O  0
CCCC=C=C=C=O  23 ± 1
C[C@@H]1C[C@@H]1C#CC=O  29 ± 1
C[C@@H]1C[C@H]1C#CC=O  30 ± 1

CCC(C[SiH3])=C(C)C  0
C=C(CC)C(C)(C)[SiH3]  19 ± 2
CC(C)([SiH3])C1(C)CC1  50 ± 2
CCC1(C)[SiH2]C1(C)C  63 ± 2